Isomers, calculated energies in kcal/mol (electronic energies, gas phase; best shapes found)

| isomer | energy |
|---|---|
| O=C/C(Cl)=C(\O)C=S | 0.0 |
| O=CC(Cl)C(=O)C=S | 4.9 ± 0.6 |
| O=CC(Cl)C(O)=C=S | 18.2 ± 0.6 |
| O=C/C(Cl)=C1\OC1S | 31.1 ± 0.6 |

---

| isomer | energy |
|---|---|
| O=C1NOC[C@](O)(S)[C@@H]1F | 0.0 |
| NOC[C@]1(S)OC(=O)[C@@H]1F | 16.2 ± 0.7 |
| NOCC(O)(S)C(F)=C=O | 41.4 ± 0.7 |
| NOCC1(S)OC(O)=C1F | 51.4 ± 0.7 |

---

| isomer | energy |
|---|---|
| CC/C(C)=N\S | 0.0 |
| CC/C=[N+](\C)[S-] | 15.6 ± 2.0 |
| CCC(C)N=S | 19.3 ± 2.0 |

---

| isomer | energy |
|---|---|
| OC1=C2CC2SC1 | 0.0 |
| [O-]C1=CCC=[S+]C1 | 4.0 ± 2.1 |
| O=C1CS[C@H]2C[C@H]12 | 7.4 ± 0.5 |
| OC1=CS[C@H]2C[C@H]12 | 25.2 ± 0.5 |

---

| isomer | energy |
|---|---|
| C=C1CCC(=C)C1CO | 0.0 |
| C=C1CC(O)C2(CC2)C1 | 5.7 ± 0.4 |
| C=C1CC2(CC2)C1CO | 28.7 ± 0.4 |
| C#CCC1(CCO)CC1 | 35.5 ± 0.4 |
| C#CC(CO)C1(C)CC1 | 35.8 ± 0.4 |

---

| isomer | energy |
|---|---|
| COC1=C(OC)NCC1 | 0.0 |
| CO[C@H]1N2CC[C@@]12OC | 25.7 ± 0.6 |
| COC1=[NH+][CH-]CC1OC | 31.3 ± 0.6 |
| C=[NH+][C-](OC)C(=C)OC | 31.9 ± 0.6 |
| COC1=C([OH+]C)[N-]CC1 | 68.7 ± 0.7 |